Loss of hydrogen bromide: 12 computed examples (gas phase, electronic energies; products apart; closed-shell steps only; ±0.03 eV)

reaction energy, barrier in eV
CC(Br)(/C=N/S)CC#N → Br.CC(/C=N/S)=C\C#N: 0.60, 2.04
CC(C)(C)CCCBr → Br.C=CCC(C)(C)C: 0.90, 2.46
CN=C=C[Si@@H](C)[C@H](Br)[C@@H](O)S → Br.CN=C=C[SiH](C)/C=C(/O)S: 0.70, 2.41
C[C@@H](NO)[C@@](C)(Cl)Br → Br.C/C(Cl)=C(/C)NO: 0.74, 2.26
CC[C@@]1(Br)NCN[C@@H]1C → Br.C/C=C1/NCNC1C: 1.05, 1.00
O=C1CNCC1(O)Br → Br.O=C1CNC=C1O: 0.49, 2.02
C[C@@H]1N[C@]12CC[C@]2(C)Br → Br.CC1=CC[C@]12N[C@H]2C: 1.15, 2.05
C/C(Br)=C\CC(C)P → Br.C=C=CCC(C)P: 1.45, 2.89
[N-]=[N+]=NCCCBr → Br.C=CCN=[N+]=[N-]: 0.96, 2.65
Clc1ccc(CCCBr)cc1 → Br.C=CCc1ccc(Cl)cc1: 0.98, 2.58
ClCCCCBr → Br.C=CCCCl: 0.95, 2.58
C/C(Br)=C\CC(C)P → Br.CC#CCC(C)P: 1.28, 2.78